Easiest reactions found, calculated (gas phase, no zero-point energy; machine-learned potential, ±3 kJ/mol)

reaction, barrier, reaction energy (kJ/mol)
CP(C)/C=C/C=C/C=C\N>>CP(C)/C=C/C/C=C\C=N  141  32